Lowest calculated barriers found (gas phase, no zero-point energy; products apart; ±2 kJ/mol)

Reactions of C/C=N/C(O)(O)C=S

| product | barrier (kJ/mol) | reaction energy (kJ/mol) |
|---|---|---|
| C/C=N/C(S)C(=O)O | 109 | -80 |
| CC#N.OC(O)=CS | 122 | -8 |
| C[C@H]1N=C(O)[C@@H](O)S1 | 161 | -87 |
| C/C=N/C(=O)C=S.O | 185 | 31 |
| C/C=N/[C@]1(O)O[C@H]1S | 204 | 53 |

Reactions of O[C@]1([C@H]2CO2)NCO1

| product | barrier (kJ/mol) | reaction energy (kJ/mol) |
|---|---|---|
| O=C(NCO)C1CO1 | 148 | -122 |